Lowest calculated barriers found (gas phase, no zero-point energy; products apart; closed-shell steps only; machine-learned potential, ±0.03 eV)

reaction, reaction energy, barrier (eV)
CO[C@@](F)(S)[C@](C)(Br)OC >> CO.COC(C)(Br)C(F)=S  0.78  1.67
CO[C@@](F)(S)[C@](C)(Br)OC >> COC(=S)C(C)(Br)OC.F  0.10  1.95
CO[C@@](F)(S)[C@](C)(Br)OC >> CBr.COC(F)(S)C(C)=O  0.11  3.04
CO[C@@](F)(S)[C@](C)(Br)OC >> COC(C)Br.COC(F)=S  0.25  3.58
CO[C@@](F)(S)[C@](C)(Br)OC >> C=C(Br)C(F)(S)OC.CO  1.01  3.65
CC(O)=C=CC#CC(F)Cl >> C=C(O)/C=C\C#CC(F)Cl  -0.75  2.57
CC(O)=C=CC#CC(F)Cl >> CC(O)=C=C=C=C=CF.Cl  1.05  2.62
CC(O)=C=CC#CC(F)Cl >> C/C(O)=C/C=C=C=C(F)Cl  -0.46  2.64
CC(O)=C=CC#CC(F)Cl >> CC(O)=C=C=C=C=CCl.F  0.71  3.28
CC(O)=C=CC#CC(F)Cl >> CC#CC=C=C(O)C(F)Cl  -0.09  3.58